Loss of methylamine, calculated reaction energy (gas phase, no zero-point energy; products apart; closed-shell steps only; ±0.6 kcal/mol)

reaction energy in kcal/mol
CNOCC(=O)C(C)=O | CC(=O)C(=O)C=O.CN | -16.5
C=C(N)CC(O)([SiH3])CN | C=C(N)CC(=O)[SiH3].CN | 17.1
CCC(=O)[C@H](F)[C@@](C)(S)NC | CCC(=O)/C(F)=C(\C)S.CN | 16.4
C/C(=C/O)CCN | C=C(C)C=O.CN | 17.1